Computed reactant, transition state and product (electronic energies, gas phase; ±0.6 kcal/mol)

C=C(F)/C(Cl)=C(/C)CO → C/C(F)=C(Cl)\C(C)=C\O ([1,5] hydrogen shift)

Start (Å)
C -1.985 1.509 0.644
C -0.841 1.242 1.263
F -0.315 2.146 2.108
C -0.050 0.013 1.158
Cl 0.270 -0.717 2.705
C 0.399 -0.550 0.027
C 1.152 -1.845 0.004
C 0.185 0.097 -1.311
O 1.423 0.028 -2.009
H -2.427 0.769 -0.001
H -2.479 2.457 0.791
H 1.008 -2.341 -0.954
H 2.221 -1.663 0.115
H 0.835 -2.501 0.811
H -0.150 1.126 -1.202
H -0.585 -0.462 -1.856
H 1.306 0.436 -2.868

Saddle point (Å), 35.5 kcal/mol above the start
C -1.401 1.662 0.125
C -0.924 1.027 1.281
F -0.879 1.744 2.416
C -0.207 -0.165 1.251
Cl 0.329 -0.807 2.767
C 0.325 -0.673 0.063
C 1.474 -1.638 0.101
C -0.074 -0.120 -1.189
O 0.842 -0.335 -2.212
H -2.162 1.158 -0.457
H -1.572 2.727 0.232
H 1.619 -2.091 -0.875
H 2.399 -1.135 0.384
H 1.285 -2.410 0.842
H -0.412 1.177 -0.761
H -1.104 -0.278 -1.502
H 0.430 -0.099 -3.045

Product (Å), -7.8 kcal/mol from the start
C -0.963 2.033 0.129
C -0.887 0.984 1.176
F -1.499 1.357 2.313
C -0.284 -0.207 1.120
Cl -0.251 -1.195 2.551
C 0.385 -0.764 -0.063
C 1.849 -1.073 0.015
C -0.355 -0.989 -1.153
O 0.195 -1.466 -2.308
H -1.998 2.184 -0.181
H -0.600 2.974 0.538
H 2.192 -1.551 -0.898
H 2.424 -0.160 0.173
H 2.049 -1.733 0.859
H -0.370 1.760 -0.737
H -1.420 -0.797 -1.163
H -0.502 -1.615 -2.947

Changing bonds at start, saddle and product (Å; atoms numbered as listed): C8–H15 1.09, 1.41, 2.78; C1–H15 2.63, 1.41, 1.08